Calculated reactions, lowest barriers found (electronic energies, gas phase; products apart; ±0.6 kcal/mol)

{
 "reactant": "C=NC(C)(Cl)C(=O)ON",
 "reactions_kcal_mol": [
  {
   "product": "CC1=NCOC1(Cl)ON",
   "barrier": 29.6,
   "reaction_energy": 0.3
  },
  {
   "product": "C=NC(=C)C(=O)ON.Cl",
   "barrier": 41.0,
   "reaction_energy": 17.1,
   "type": "loss of hydrogen chloride"
  },
  {
   "product": "CC1=NCOC1(N)OCl",
   "barrier": 79.9,
   "reaction_energy": -0.8
  }
 ]
}